Calculated reactions (gas phase, no zero-point energy; relative to the pair in contact; closed-shell steps only; from a machine-learned potential, ±0.03 eV)

From CC#[O+].N#C/C=C/C#N
1. C=C=[O+]C(C#N)CC#N; Ea = 2.84 eV  (addition)
2. C=C(O)[N+]#C/C=C/C#N; Ea = 3.73 eV  (addition)
3. CC1=[O+]C(C#N)=CC1=N; Ea = 5.18 eV